Easiest reactions found, calculated (gas phase, no zero-point energy; ±2 kJ/mol)

product, barrier, reaction energy (kJ/mol)

Start: CN(C)/C=C/SO
CN(C)C(O)C=S	187	-12
CN(C)C1CS1=O	226	+44